Computed reactant, transition state and product (gas phase, electronic energies; ±3 kJ/mol)

CCC(F)(C#N)C(C)C → C/C=C(\C#N)C(C)C.F (loss of hydrogen fluoride)

Start (Å)
C 0.707 2.102 1.727
C 0.249 1.493 0.411
C 0.389 -0.022 0.370
F 1.719 -0.329 0.657
C -0.431 -0.639 1.437
N -1.118 -1.102 2.244
C 0.052 -0.646 -0.988
C 0.346 -2.142 -0.993
C -1.392 -0.379 -1.396
H 0.104 1.738 2.557
H 0.614 3.184 1.691
H 1.747 1.855 1.927
H 0.838 1.882 -0.421
H -0.794 1.745 0.221
H 0.723 -0.150 -1.695
H -0.313 -2.666 -0.299
H 0.173 -2.546 -1.989
H 1.376 -2.349 -0.712
H -2.083 -0.769 -0.647
H -1.602 -0.888 -2.335
H -1.598 0.680 -1.539

Saddle point (Å), 256 kJ/mol above the start
C 0.242 2.296 1.569
C 0.385 1.503 0.294
C 0.250 0.098 0.262
F 2.220 -0.094 0.126
C 0.140 -0.624 1.505
N -0.066 -1.191 2.492
C -0.146 -0.639 -0.981
C 0.404 -2.054 -1.051
C -1.680 -0.632 -1.027
H -0.805 2.496 1.795
H 0.754 3.251 1.476
H 0.674 1.763 2.413
H 1.584 1.088 0.146
H 0.099 1.988 -0.634
H 0.238 -0.049 -1.814
H 0.027 -2.656 -0.223
H 0.083 -2.523 -1.980
H 1.489 -2.040 -1.006
H -2.093 -1.180 -0.179
H -2.011 -1.124 -1.940
H -2.082 0.380 -1.014

Product (Å), 20 kJ/mol from the start
C 0.443 2.293 1.605
C 0.185 1.491 0.375
C -0.149 0.189 0.332
F 3.044 0.532 -0.270
C -0.297 -0.549 1.559
N -0.428 -1.176 2.524
C -0.441 -0.574 -0.941
C 0.437 -1.818 -1.058
C -1.922 -0.947 -0.999
H -0.253 3.130 1.656
H 1.448 2.714 1.579
H 0.335 1.694 2.507
H 2.165 0.517 0.015
H 0.271 2.004 -0.578
H -0.213 0.104 -1.766
H 0.240 -2.503 -0.233
H 0.217 -2.340 -1.988
H 1.496 -1.568 -1.050
H -2.183 -1.597 -0.164
H -2.138 -1.482 -1.922
H -2.553 -0.061 -0.956

Changing bonds at start, saddle and product (Å; atoms numbered as listed): C2-H13 1.09, 1.28, 2.24; C3-F4 1.39, 1.98, 3.27; F4-H13 2.61, 1.34, 0.92


CC#CCC1(F)NCNN1C → CC#CCC1=NCNN1C.F (loss of hydrogen fluoride)

Start (Å)
C -0.303 -3.793 -1.175
C -0.765 -2.485 -0.719
C -1.137 -1.402 -0.342
C -1.602 -0.095 0.104
C -0.474 0.811 0.570
F -1.139 2.022 0.947
N 0.275 0.323 1.670
C 1.494 1.136 1.632
N 1.807 1.152 0.214
N 0.516 1.086 -0.437
C 0.271 2.261 -1.256
H 0.768 -3.898 -1.013
H -0.807 -4.592 -0.635
H -0.500 -3.923 -2.237
H -2.312 -0.199 0.925
H -2.124 0.418 -0.705
H -0.255 0.398 2.528
H 2.300 0.678 2.199
H 1.323 2.157 1.983
H 2.239 0.260 -0.002
H 0.355 3.194 -0.698
H -0.731 2.191 -1.678
H 0.990 2.259 -2.070

Saddle point (Å), 102 kJ/mol above the start
C -0.836 -3.681 -1.538
C -1.044 -2.347 -0.984
C -1.232 -1.262 -0.493
C -1.424 0.025 0.180
C -0.104 0.575 0.602
F -1.332 1.845 2.060
N 0.477 0.276 1.787
C 1.589 1.237 1.873
N 1.951 1.492 0.472
N 0.710 1.232 -0.185
C 0.485 1.814 -1.483
H 0.213 -3.963 -1.473
H -1.418 -4.416 -0.986
H -1.137 -3.723 -2.583
H -2.027 -0.063 1.079
H -1.931 0.749 -0.456
H -0.274 0.559 2.451
H 2.443 0.838 2.408
H 1.218 2.155 2.327
H 2.571 0.743 0.165
H 0.505 2.898 -1.391
H -0.479 1.488 -1.856
H 1.263 1.491 -2.170

Product (Å), -26 kJ/mol from the start
C -1.112 -3.222 -2.237
C -1.190 -2.072 -1.341
C -1.254 -1.135 -0.586
C -1.325 0.005 0.326
C 0.017 0.551 0.713
F -1.448 0.399 3.769
N 0.311 0.890 1.913
C 1.614 1.553 1.844
N 2.140 1.281 0.491
N 1.015 0.732 -0.224
C 0.709 1.404 -1.477
H -0.083 -3.558 -2.339
H -1.703 -4.049 -1.848
H -1.489 -2.971 -3.227
H -1.844 -0.260 1.247
H -1.898 0.812 -0.136
H -0.753 0.611 3.150
H 2.299 1.170 2.597
H 1.472 2.623 2.010
H 2.796 0.513 0.561
H 0.490 2.464 -1.328
H -0.142 0.908 -1.936
H 1.563 1.310 -2.140

Changing bonds at start, saddle and product (Å; atoms numbered as listed): C5-F6 1.43, 2.29, 3.39; N7-H17 1.01, 1.04, 1.66; F6-H17 2.43, 1.71, 0.95


N=C=C1CCC1[SiH3] → N[C][C@]12CC[C@H]1[SiH2]2

Start (Å)
N 0.688 2.503 1.861
C 0.423 1.746 0.924
C 0.226 0.845 -0.001
C 0.951 0.490 -1.289
C -0.056 -0.675 -1.486
C -0.782 -0.294 -0.152
Si -0.668 -1.559 1.220
H 0.237 3.414 1.802
H 1.985 0.183 -1.152
H 0.909 1.258 -2.059
H 0.401 -1.663 -1.491
H -0.683 -0.578 -2.368
H -1.809 0.042 -0.301
H -1.539 -2.721 0.939
H -1.061 -0.957 2.510
H 0.732 -2.022 1.300

Saddle point (Å), 229 kJ/mol above the start
N -0.225 1.716 1.929
C 0.165 1.804 0.683
C 0.295 0.765 -0.142
C 1.113 0.327 -1.329
C 0.040 -0.741 -1.663
C -0.750 -0.409 -0.365
Si -0.412 -1.297 1.215
H -0.786 2.434 2.362
H 2.083 -0.089 -1.055
H 1.267 1.101 -2.079
H 0.403 -1.762 -1.739
H -0.533 -0.499 -2.555
H -1.774 -0.067 -0.498
H -1.602 -1.881 1.865
H -0.226 0.736 2.334
H 0.677 -2.280 1.030

Product (Å), 142 kJ/mol from the start
N -0.609 1.783 1.762
C -0.071 1.702 0.566
C 0.300 0.339 0.175
C 1.157 0.116 -1.090
C 0.031 -0.694 -1.777
C -0.829 -0.593 -0.513
Si -0.061 -1.293 0.999
H -0.951 2.669 2.091
H 2.093 -0.416 -0.928
H 1.368 1.065 -1.578
H 0.278 -1.703 -2.107
H -0.407 -0.153 -2.612
H -1.867 -0.283 -0.540
H -0.912 -1.285 2.200
H -0.686 1.002 2.412
H 0.900 -2.403 0.934

Changing bonds at start, saddle and product (Å; atoms numbered as listed): Si7-H15 1.48, 2.33, 2.77; N1-H15 3.93, 1.06, 1.02; C3-Si7 2.84, 2.57, 1.86